Computed reactions, easiest found (gas phase, no zero-point energy; products apart; closed-shell steps only; machine-learned potential)

Reactant: CC1=NC(=O)CN1C
Product: C/N=C(C)/N=C1\CO1
Reaction energy: 2.43 ± 0.02 eV
Barrier: 2.89 ± 0.02 eV

Reactant: CC1=NC(=O)CN1C
Product: Cc1nc(O)cn1C
Reaction energy: 0.03 ± 0.02 eV
Barrier: 3.00 ± 0.02 eV

Reactant: CC1=NC(=O)CN1C
Product: Cc1[nH]c([O-])c[n+]1C
Reaction energy: 0.53 ± 0.03 eV
Barrier: 3.07 ± 0.03 eV

Reactant: CC1=NC(=O)CN1C
Product: C=C1N=C([O-])C[NH+]1C
Reaction energy: 1.60 ± 0.02 eV
Barrier: 3.31 ± 0.02 eV

Reactant: CC1=NC(=O)CN1C
Product: C=N/C(C)=N\C(=C)O
Reaction energy: 1.58 ± 0.02 eV
Barrier: 3.93 ± 0.03 eV

Reactant: C=CCC1=COCO1
Product: C=CCC1[C]OCO1
Reaction energy: 1.61 ± 0.01 eV
Barrier: 2.53 ± 0.01 eV

Reactant: C=CCC1=COCO1
Product: C1=C[C@H]2OCO[C@H]2C1
Reaction energy: -0.89 ± 0.01 eV
Barrier: 2.95 ± 0.01 eV

Reactant: C=CCC1=COCO1
Product: C#C.C=C1COCO1
Reaction energy: 1.60 ± 0.01 eV
Barrier: 3.09 ± 0.01 eV

Reactant: C=CCC1=COCO1
Product: C=CC=C=COCO
Reaction energy: 0.80 ± 0.02 eV
Barrier: 3.51 ± 0.01 eV

Reactant: CC1CC=C=C(Cl)C1
Product: C#CC(=C)Cl.C=CC
Reaction energy: 0.89 ± 0.02 eV
Barrier: 2.11 ± 0.02 eV

Reactant: CC1CC=C=C(Cl)C1
Product: C=CC1=C(Cl)CC1C
Reaction energy: -0.85 ± 0.02 eV
Barrier: 2.28 ± 0.09 eV

Reactant: CC1CC=C=C(Cl)C1
Product: CC1C=CC#CC1.Cl
Reaction energy: 1.35 ± 0.02 eV
Barrier: 2.67 ± 0.02 eV

Reactant: CC1CC=C=C(Cl)C1
Product: CC1C=C=C=CC1.Cl
Reaction energy: 1.81 ± 0.02 eV
Barrier: 3.25 ± 0.02 eV

Reactant: CC1CCCOC1=C=S
Product: S=C[C@]12C[C@H]1CCCO2
Reaction energy: 0.04 ± 0.03 eV
Barrier: 2.15 ± 0.09 eV

Reactant: CC1CCCOC1=C=S
Product: C=CCC(C)C(=O)C=S
Reaction energy: -0.17 ± 0.03 eV
Barrier: 2.53 ± 0.09 eV

Reactant: CC1CCCOC1=C=S
Product: C=CCCCOC#CS
Reaction energy: 1.70 ± 0.03 eV
Barrier: 2.58 ± 0.03 eV

Reactant: CC1CCCOC1=C=S
Product: CC(C#CS)CCC=O
Reaction energy: 0.40 ± 0.03 eV
Barrier: 2.90 ± 0.03 eV